Isomers, calculated energies in kcal/mol (electronic energies, gas phase; best shapes found; ±0.5 kcal/mol)

CC/C(C=O)=C(\C)CCO  0
CC/C(C=O)=C(/C)CCO  0
CC[C@]12CO[C@@]1(C)CCO2  2
CC[C@H]1[C@@H]2OCC[C@@]1(C)O2  6
CCC1=COC1(C)CCO  19